Calculated reactions, lowest barriers found (gas phase, no zero-point energy; relative to separate molecules; products apart, ions in contact; closed-shell steps only)

# C=CC1=C([O-])OC(=O)C1F

| product | barrier (kJ/mol) | reaction energy (kJ/mol) |
|---|---|---|
| C=CC1=CC(=O)OC1=O.[F-] | 67 ± 3 | 29 ± 3 |

---

# C[C@H](C=O)[C@@](C)([SiH3])OC=O

| product | barrier (kJ/mol) | reaction energy (kJ/mol) |
|---|---|---|
| C[C@H](C=O)[C@H](C)[SiH2]OC=O | 138 ± 3 | -155 ± 3 |
| C[C@@H]1CO[C@@H]2O[SiH2][C@@]1(C)O2 | 153 ± 3 | -135 ± 3 |
| C[C@H](C=O)[C@]1(C)OCO[SiH2]1 | 171 ± 3 | -93 ± 3 |
| C[C@@H]1[C@H](O)[C@@H]2O[SiH2][C@@]1(C)O2 | 286 ± 3 | -120 ± 3 |
| C=O.C[C@H](C=O)[C@]1(C)O[SiH2]1 | 295 ± 3 | 113 ± 3 |
| C/C(=C\O)C(C)([SiH3])OC=O | 305 ± 3 | 32 ± 3 |

---

# N#CC1(Br)ONC(=O)S1

| product | barrier (kJ/mol) | reaction energy (kJ/mol) |
|---|---|---|
| Br.N#Cc1onc([O-])[s+]1 | 144 ± 3 | 88 ± 3 |
| N#CC(=S)ONC(=O)Br | 153 ± 3 | 11 ± 3 |
| N#CC1(Br)ON=C(O)S1 | 223 ± 3 | 23 ± 3 |
| N#CC(S)(Br)ON=C=O | 258 ± 3 | 89 ± 3 |
| N=C=C(Br)SC(=O)N=O | 280 ± 3 | 175 ± 3 |

---

# O=C1C/C1=C\F.O=C1CC1(O)S

| product | barrier (kJ/mol) | reaction energy (kJ/mol) |
|---|---|---|
| O=C1C[C@]1(O)S[C@@H](F)C1=C(O)C1 | 110 ± 4 | -49 ± 4 |

---

# CC(=O)OC(O)(N=O)ON

| product | barrier (kJ/mol) | reaction energy (kJ/mol) |
|---|---|---|
| CC(=O)O.NOC(=O)N=O | 57 ± 3 | 23 ± 3 |
| CC(=O)N=O.NOC(=O)O | 158 ± 3 | 27 ± 9 |
| CC(=O)OC(=O)ON.N=O | 163 ± 3 | 34 ± 3 |
| CC(=O)OC(=O)N=O.NO | 250 ± 3 | 77 ± 3 |

---

# N#CC1=CCC1C=S

| product | barrier (kJ/mol) | reaction energy (kJ/mol) |
|---|---|---|
| C=C/C(C#N)=C\C=S | 121 ± 2 | -54 ± 2 |
| C1=C=NS/C=C/CC=1 | 188 ± 3 | 161 ± 2 |
| N#CC1=C[C@H]2SC[C@@H]12 | 253 ± 2 | -7 ± 2 |
| N=C=C1C=CC1C=S | 414 ± 2 | 114 ± 2 |

---

# CCNN(C)OC

| product | barrier (kJ/mol) | reaction energy (kJ/mol) |
|---|---|---|
| CC/N=N/C.CO | 137 ± 2 | -72 ± 2 |
| C=NNCC.CO | 168 ± 2 | -63 ± 2 |

---

# C=C=CC(/C=C/C)CO

| product | barrier (kJ/mol) | reaction energy (kJ/mol) |
|---|---|---|
| C/C=C/C1C=C(C)OC1 | 233 ± 2 | -119 ± 2 |
| C=C[C@H]1[C@@H](C=C)[C@H]1CO | 245 ± 2 | -5 ± 2 |
| C=C[C@H]1OC[C@H]1/C=C/C | 297 ± 2 | -10 ± 2 |
| C=C=C[C@H]1CO[C@H]1CC | 306 ± 2 | 35 ± 2 |

---

# C/N=C/C(=O)C(N)Cl

| product | barrier (kJ/mol) | reaction energy (kJ/mol) |
|---|---|---|
| C/N=C/C(O)(Cl)C=N | 106 ± 2 | 31 ± 2 |
| C/N=C/C(=O)C=N.Cl | 118 ± 2 | 79 ± 2 |
| CN/C=C(/[O-])C(=[NH2+])Cl | 211 ± 2 | 109 ± 2 |
| CN=C=C(O)C(N)Cl | 309 ± 2 | 103 ± 2 |

---

# COCSC#CSC(C)=O

| product | barrier (kJ/mol) | reaction energy (kJ/mol) |
|---|---|---|
| C=C=O.COCSC=C=S | 213 ± 3 | 88 ± 3 |
| CC(=O)S[C]C1COCS1 | 263 ± 3 | 82 ± 3 |
| C=S.COC#CSC(C)=O | 298 ± 3 | 146 ± 3 |
| C=O.CC(=O)SC(C)=C=S | 324 ± 3 | -26 ± 3 |

---

# C#CC1=NC(C)CC1

| product | barrier (kJ/mol) | reaction energy (kJ/mol) |
|---|---|---|
| C.C#CC1=CCC=N1 | 329 ± 2 | 82 ± 2 |
| C=C=C1CCC(C)=N1 | 350 ± 2 | -18 ± 2 |
| C#CC(=C)N=C(C)C | 389 ± 2 | 68 ± 2 |
| C#CC(=N)C/C=C/C | 422 ± 2 | 68 ± 2 |

---

# BC(C)(C)N=C=CN(C)C

| product | barrier (kJ/mol) | reaction energy (kJ/mol) |
|---|---|---|
| CN(C)/C=C\N1BC1(C)C | 35 ± 3 | -110 ± 3 |
| [BH3-]CC(C)=[N+]=C=CN(C)C | 90 ± 3 | 71 ± 3 |
| BC(C)(C)N=C=C[NH+]([CH2-])C | 338 ± 3 | 262 ± 3 |